Isomers, calculated energies in kcal/mol (electronic energies, gas phase; best shapes found; ±0.6 kcal/mol)

CC(=O)/C=C/C=C(/F)Br  0.0
O=C1CC(/C=C(/F)Br)C1  10.0
CC(=O)CC=C=C(F)Br  22.6
C/C(O)=C/C=C=C(F)Br  27.5
C=C(O)CC=C=C(F)Br  33.6
C#CC(F)(Br)OC(=C)C  39.2
CC1(O)CC1=C=C(F)Br  52.3

N=C1CC(O)B(N)N1O  0.0
N#CCC(O)B(N)NO  8.4
N=C1CC(O)B(N)NO1  10.4
N=C=CC(O)B(N)NO  37.5

C=C1C[C@@H](C)[C@@](C)(C=O)C1  0.0
C=CC(C)(C=O)CC(=C)C  18.0
C[C@@H]1C=C2COC[C@@]1(C)C2  35.4
C[C@@H]1C=C2C[C@H](O)[C@@]1(C)C2  48.5

C=C([SiH3])/C=N\C  0.0
C=C=C([SiH3])NC  12.0
CN/C=C1\C[SiH2]1  12.9
CNC#CC[SiH3]  15.4
CN[C]C1C[SiH2]1  33.7

C=NCCC/C(O)=N/N  0.0
CN1CCCC1(O)N=N  0.5
CNCCCC(=O)N=N  8.9

CC1=C(C)C(O)[SiH2]C1  0.0
C=C(C)/C(C)=C(/O)[SiH3]  18.4
CC(C)=C(C)C(O)=[SiH2]  40.8